Addition: 18 computed examples (electronic energies, gas phase; relative to separate molecules; closed-shell steps only; machine-learned potential)

reaction energy in kcal/mol
C=C1[C@H](C)[C@H]1O.CSC(=O)NN → CSC(=O)N(N)[C@@]1(C)[C@H](C)[C@H]1O: -35.4 ± 0.8
C=C(C=S)CN.CNOC(O)O → C=C(CN)[C@H](S)O[C@@H](O)ONC: -8.4 ± 0.8
C=CCC(O)=S.O=C1PC1F → OC(=S)/C=C\C[C@]1(O)P[C@H]1F: -29.7 ± 0.8
ClC1(Br)C=NC1.O=C1CN=C1Br → Cl[C@]1(Br)C=N[C@@H]1O[C@H]1CN=C1Br: -5.9 ± 0.8
Br/C=C\C1=CC1.C[SiH](S)N=O → C[Si@](S)(N=O)[C@@H](Br)C=C1CC1: -46.1 ± 2.1
ClC1CC=NS1.O=C1C/C1=C/Cl → OC1=C([C@H](Cl)[C@]2(Cl)CC=NS2)C1: -14.0 ± 0.8
NCCNC=O.NSN=S → NCC/N=C\OSNSN: 4.9 ± 0.7
N=C1CNSS1.O=C1[C@@H]2CS[C@H]12 → O[C@]1(/N=C2/CNSS2)[C@H]2SC[C@H]21: -28.8 ± 0.9
CCC=C=N.NC1(N)C=CC1 → CC[C@H](C#N)[C@@H]1CCC1(N)N: -57.8 ± 0.8
C/C(N)=C(/F)Br.NCN(O)SS → C[C@](N)(NCN(O)SS)[C@@H](F)Br: -21.1 ± 0.8
C/C=C/CC=O.C=C(S)C(C)O → C[C@H](CCC=O)CC(=S)[C@@H](C)O: -22.5 ± 0.8
C#CC#CCBr.C#CNOCO → OCON=C=C/C=C/C#CCBr: -59.2 ± 0.8
C/C(N)=N\[SiH3].N#CC1(N)C=N1 → C/C(=N\[SiH3])NC(=N)C1(N)C=N1: -16.6 ± 0.8
C#CCCN=C.N=CN1OC1S → C=NCC=C=C[C@H](N)N1O[C@H]1S: -19.8 ± 0.8
BCC1NC1=C.OCC(F)CO → BC[C@H]1N[C@H]1COC[C@H](F)CO: -20.7 ± 0.8
CC(=O)CN=S.SCc1ncco1 → CC(=O)/C=N/SC1CN=C(CS)O1: -32.5 ± 2.2
C=NC(F)CF.CSC1=CNC1 → CS[C@H]1CN[C@@H]1C/N=C(\F)CF: -33.3 ± 0.8
C#CC(O)F.C#CSCO → C#CC(F)OC(=C)SCO: -28.6 ± 0.7